Computed reactant, transition state and product (electronic energies, gas phase; ±0.03 eV)

C[C@@]12CC[C@@](F)(PBr)[C@@H](C1)S2 → C[C@@]12CC/C(=P/Br)[C@@H](C1)S2.F (loss of hydrogen fluoride)

22
reactant, positions in Å
C -2.720 0.263 -0.415
C -1.283 0.048 -0.021
C -0.574 -1.004 -0.874
C 0.767 -1.452 -0.275
C 1.495 -0.346 0.500
F 2.238 -0.949 1.512
P 2.642 0.498 -0.709
Br 3.626 2.001 0.598
C 0.513 0.615 1.149
C -0.373 1.278 0.088
S -0.954 -0.312 1.778
H -2.774 0.569 -1.462
H -3.176 1.039 0.198
H -3.298 -0.653 -0.303
H -1.213 -1.882 -0.990
H -0.430 -0.576 -1.871
H 0.586 -2.233 0.462
H 1.411 -1.879 -1.048
H 3.625 -0.504 -0.569
H 1.008 1.246 1.880
H -0.909 2.119 0.521
H 0.118 1.585 -0.840

22
transition state, 2.13 eV above the reactant
C -2.724 0.337 -0.303
C -1.268 0.081 -0.019
C -0.639 -0.945 -0.963
C 0.738 -1.434 -0.469
C 1.470 -0.298 0.197
F 2.481 -1.221 1.419
P 2.906 0.281 -0.712
Br 3.389 2.191 0.353
C 0.615 0.561 1.064
C -0.330 1.293 0.085
S -0.824 -0.370 1.734
H -2.845 0.686 -1.331
H -3.121 1.094 0.371
H -3.309 -0.575 -0.187
H -1.293 -1.812 -1.063
H -0.547 -0.482 -1.950
H 0.588 -2.201 0.285
H 1.324 -1.858 -1.285
H 3.230 -0.764 0.558
H 1.180 1.152 1.775
H -0.813 2.120 0.598
H 0.118 1.636 -0.851

22
product, 0.11 eV relative to the reactant
C -2.770 0.275 -0.279
C -1.283 0.129 -0.096
C -0.652 -0.869 -1.069
C 0.790 -1.241 -0.679
C 1.506 -0.067 -0.045
F 2.759 -1.981 2.208
P 3.083 0.210 -0.541
Br 3.726 2.007 0.601
C 0.636 0.770 0.838
C -0.435 1.408 -0.072
S -0.688 -0.256 1.627
H -2.987 0.597 -1.300
H -3.174 1.012 0.413
H -3.279 -0.675 -0.111
H -1.253 -1.779 -1.107
H -0.671 -0.419 -2.066
H 0.744 -2.031 0.072
H 1.340 -1.630 -1.536
H 2.783 -1.375 1.511
H 1.181 1.418 1.514
H -0.951 2.203 0.463
H -0.078 1.767 -1.040

Bond lengths, start to saddle to product (Å; atoms in order): C5–F6 1.39, 1.84, 3.21; P7–H19 1.41, 1.68, 2.61; F6–H19 2.54, 1.23, 0.92


CCSN(C)C(C)NO → C/C=N/O.CCSNC

23
reactant, positions in Å
C -1.526 0.427 -3.104
C -0.768 -0.115 -1.901
S -1.373 0.753 -0.428
N -0.543 0.054 0.870
C -0.950 -1.328 1.135
C 0.913 0.260 0.930
C 1.303 1.678 0.554
N 1.431 0.023 2.277
O 1.593 -1.387 2.510
H -1.387 1.504 -3.199
H -2.593 0.231 -3.010
H -1.172 -0.043 -4.020
H 0.304 0.060 -2.011
H -0.935 -1.186 -1.793
H -0.527 -2.032 0.410
H -0.617 -1.631 2.122
H -2.034 -1.376 1.089
H 1.435 -0.461 0.290
H 1.077 1.899 -0.485
H 0.760 2.393 1.172
H 2.369 1.798 0.727
H 0.707 0.300 2.934
H 2.523 -1.445 2.738

23
transition state, 2.31 eV above the reactant
C -1.743 0.846 -2.842
C -1.082 -0.026 -1.784
S -1.417 0.717 -0.171
N -0.348 -0.182 0.874
C -0.628 -1.635 0.900
C 1.260 0.129 0.997
C 1.586 1.411 0.281
N 1.291 0.280 2.394
O 1.508 -1.070 2.958
H -1.320 1.849 -2.838
H -2.815 0.925 -2.668
H -1.594 0.410 -3.828
H -0.003 -0.066 -1.933
H -1.481 -1.038 -1.817
H -0.376 -2.085 -0.058
H -0.012 -2.070 1.683
H -1.682 -1.791 1.112
H 1.766 -0.752 0.603
H 1.326 1.385 -0.775
H 1.069 2.245 0.752
H 2.657 1.576 0.379
H -0.163 0.214 1.989
H 2.196 -0.896 3.600

23
product, 0.10 eV relative to the reactant
C -2.017 0.939 -3.027
C -1.184 0.152 -2.026
S -1.799 0.491 -0.363
N -0.726 -0.464 0.552
C -1.309 -1.663 1.150
C 2.287 0.126 1.231
C 2.279 1.384 0.436
N 1.974 0.159 2.464
O 1.999 -1.140 3.012
H -1.942 2.008 -2.840
H -3.067 0.656 -2.971
H -1.666 0.745 -4.038
H -0.136 0.443 -2.073
H -1.254 -0.918 -2.212
H -1.651 -2.323 0.357
H -0.531 -2.172 1.719
H -2.155 -1.455 1.810
H 2.529 -0.822 0.758
H 1.523 1.320 -0.346
H 2.058 2.234 1.075
H 3.244 1.537 -0.047
H -0.280 0.111 1.251
H 1.818 -0.975 3.940

Changing bonds at start, saddle and product (Å; atoms numbered as listed): N4–C6 1.47, 1.64, 3.15; N8–H22 1.02, 1.51, 2.56; N4–H22 2.43, 1.20, 1.01


C=NN1CCC(OC)O1 → C#[N+][N-]CCC(O)OC

19
reactant, positions in Å
C -2.273 -0.591 -0.395
N -1.479 -1.560 -0.175
N -0.547 -1.449 0.842
C 0.740 -1.989 0.401
C 1.365 -0.849 -0.389
C 0.820 0.380 0.324
O 0.348 1.289 -0.618
C -0.093 2.499 -0.027
O -0.213 -0.095 1.203
H -3.033 -0.751 -1.146
H -2.214 0.353 0.133
H 1.317 -2.221 1.295
H 0.562 -2.891 -0.173
H 1.001 -0.834 -1.415
H 2.451 -0.870 -0.395
H 1.539 0.875 0.983
H 0.704 2.950 0.570
H -0.960 2.330 0.613
H -0.361 3.168 -0.838

19
transition state, 1.72 eV above the reactant
C -2.119 -0.852 -0.449
N -1.523 -1.900 -0.092
N -0.703 -2.182 0.787
C 0.717 -2.029 0.442
C 1.009 -0.792 -0.372
C 0.574 0.468 0.403
O 0.346 1.438 -0.618
C 0.079 2.716 -0.075
O -0.492 0.262 1.211
H -2.804 -0.841 -1.281
H -1.648 -0.017 0.255
H 1.217 -2.013 1.407
H 1.019 -2.938 -0.082
H 0.470 -0.801 -1.320
H 2.073 -0.762 -0.612
H 1.415 0.826 1.022
H 0.922 3.064 0.531
H -0.816 2.702 0.547
H -0.063 3.395 -0.911

19
product, 0.12 eV relative to the reactant
C -2.572 -1.534 -0.659
N -1.639 -2.057 -0.092
N -0.755 -2.415 0.674
C 0.611 -1.985 0.294
C 0.714 -0.673 -0.464
C 0.459 0.562 0.381
O 0.594 1.656 -0.485
C 0.599 2.895 0.201
O -0.777 0.557 1.038
H -3.069 -1.953 -1.521
H -1.471 0.365 0.396
H 1.160 -1.935 1.232
H 1.051 -2.791 -0.297
H 0.034 -0.654 -1.319
H 1.722 -0.592 -0.871
H 1.196 0.637 1.189
H 1.447 2.951 0.889
H -0.325 3.039 0.762
H 0.695 3.671 -0.551

Changing bonds at start, saddle and product (Å; atoms numbered as listed): C1–H11 1.08, 1.19, 2.44; N3–O9 1.44, 2.49, 2.99; O9–H11 2.31, 1.53, 0.96